Computed reactions, easiest found (electronic energies, gas phase; reactants and products apart; closed-shell steps only)

{"reactant": "NC1=C(C=O)CNCC1O", "reactions_kcal_mol": [{"product": "N=C1/C(=C\\O)CNCC1O", "reaction_energy": 7.5, "barrier": 10.2, "error": 0.7, "type": "[1,5] hydrogen shift"}, {"product": "N/C(=C/O)C1=COCNC1", "reaction_energy": 25.1, "barrier": 71.1, "error": 0.8, "type": "[1,5] shift of a group"}, {"product": "N/C=C(\\C=O)CNCC=O", "reaction_energy": 15.5, "barrier": 92.7, "error": 0.7}, {"product": "C=NCC(O)/C(N)=C/C=O", "reaction_energy": 16.5, "barrier": 93.7, "error": 2.1}, {"product": "CNC/C(C=O)=C(/N)C=O", "reaction_energy": 12.4, "barrier": 98.2, "error": 0.7}]}

* * *

{"reactant": "C[C@@H]1N(C)[C@]1(N)S", "reactions_kcal_mol": [{"product": "CNC(C)C(N)=S", "reaction_energy": -28.9, "barrier": 25.0, "error": 0.5}, {"product": "C[C@@H]1N(C)[C@]1([NH3+])[S-]", "reaction_energy": 17.6, "barrier": 30.2, "error": 0.5, "type": "[1,3] hydrogen shift"}, {"product": "CCN(C)C(N)=S", "reaction_energy": -34.1, "barrier": 53.9, "error": 0.5}, {"product": "C=CC(N)(S)NC", "reaction_energy": -7.0, "barrier": 68.3, "error": 0.5}]}

* * *

{"reactant": "C/C=C/C(P)/C(C)=N/C", "reactions_kcal_mol": [{"product": "C=N[C@@]1(C)[C@H](P)[C@H]1CC", "reaction_energy": 9.4, "barrier": 59.2, "error": 0.6}, {"product": "C=N[C@@]1(C)[C@@H](P)[C@@H]1CC", "reaction_energy": 9.4, "barrier": 67.2, "error": 0.7}, {"product": "CC/C=C(P)/C(C)=N/C", "reaction_energy": -2.4, "barrier": 79.0, "error": 0.6, "type": "[1,3] hydrogen shift"}]}

* * *

{"reactant": "O=NC1(F)OCO1", "reactions_kcal_mol": [{"product": "C=O.O=NC(=O)F", "reaction_energy": 2.4, "barrier": 40.4, "error": 0.5, "type": "retro-[2+2] cycloaddition"}]}

* * *

{"reactant": "CC[C@@](C)(O)O[C@@H]1CN1", "reactions_kcal_mol": [{"product": "[CH2-]/[NH+]=C/OC(C)(O)CC", "reaction_energy": 27.7, "barrier": 43.9, "error": 0.6, "type": "ring opening"}, {"product": "CCC(C)=O.OC1CN1", "reaction_energy": 10.1, "barrier": 46.2, "error": 0.6}, {"product": "CCC(C)(O)O/C=N/C", "reaction_energy": -21.5, "barrier": 62.5, "error": 0.7}, {"product": "CCC(C)(O)OC(C)=N", "reaction_energy": -33.3, "barrier": 63.6, "error": 2.1}, {"product": "C1=NC1.CCC(C)(O)O", "reaction_energy": 25.2, "barrier": 65.9, "error": 0.6}, {"product": "C/C=C(/C)OC1CN1.O", "reaction_energy": 21.1, "barrier": 75.1, "error": 0.7, "type": "loss of water"}, {"product": "C.CCC(=O)OC1CN1", "reaction_energy": -0.9, "barrier": 83.1, "error": 0.7, "type": "loss of methane"}, {"product": "CC.CC(=O)OC1CN1", "reaction_energy": 1.4, "barrier": 86.3, "error": 0.6, "type": "loss of ethane"}]}

* * *

{"reactant": "Cc1cssc1=N.F/C(Br)=C/S", "reactions_kcal_mol": [{"product": "CC1=CS[S+](S/C=C(/F)Br)[C-]1N", "reaction_energy": -6.4, "barrier": 2.3, "error": 0.8, "type": "addition"}, {"product": "CC1=CS[S+](Br)[C-]1N/C(F)=C\\S", "reaction_energy": -11.5, "barrier": 26.4, "error": 0.9}, {"product": "C[C@@H]1C(=N)SS[C@H]1[C@](F)(Br)C=S", "reaction_energy": -16.0, "barrier": 28.8, "error": 0.8, "type": "addition"}, {"product": "C=C1C(=N)SS[C@@H]1[C@H](S)[C@H](F)Br", "reaction_energy": -14.9, "barrier": 42.9, "error": 0.8, "type": "addition"}, {"product": "C[C@@H]1C(=N)SS[C@H]1S/C=C(/F)Br", "reaction_energy": -13.8, "barrier": 44.4, "error": 1.0, "type": "addition"}, {"product": "CC1=C2N[C@@H](S)[C@@](F)(Br)[C@@H]1SS2", "reaction_energy": 33.2, "barrier": 57.2, "error": 0.8, "type": "[4+2] cycloaddition"}]}

* * *

{"reactant": "CC(C)(CO)C/C=C\\Cl", "reactions_kcal_mol": [{"product": "CC1(C)COC(CCl)C1", "reaction_energy": -12.1, "barrier": 59.2, "error": 0.7}, {"product": "C=C(C)CO.C=CCCl", "reaction_energy": 25.8, "barrier": 62.0, "error": 0.6}, {"product": "CC1(C)CCC(Cl)OC1", "reaction_energy": -18.2, "barrier": 68.3, "error": 0.7}, {"product": "C=C(Cl)CC(C)(C)CO", "reaction_energy": -0.4, "barrier": 90.5, "error": 0.7}, {"product": "C=O.CC(C)C/C=C\\Cl", "reaction_energy": 20.3, "barrier": 93.8, "error": 0.6, "type": "loss of formaldehyde"}]}

* * *

{"reactant": "C1SC2=C1NN2.S[C@]12C[C@H](C1)P2", "reactions_kcal_mol": [{"product": "S[C@]12C[C@H](C1)P2[C@@]12NN[C@@H]1CS2", "reaction_energy": -67.2, "barrier": 17.1, "error": 0.9, "type": "addition"}]}

* * *

{"reactant": "CC1=CC2(CCC1)CCO2", "reactions_kcal_mol": [{"product": "C=C1C=C(C)CCC1.C=O", "reaction_energy": 9.5, "barrier": 49.8, "error": 2.0, "type": "retro-[2+2] cycloaddition"}, {"product": "CC1=CCCC(CCO)=C1", "reaction_energy": -9.4, "barrier": 57.1, "error": 0.4}, {"product": "CC1=C/C(=C/CO)CCC1", "reaction_energy": -9.3, "barrier": 90.4, "error": 0.4}]}

* * *

{"reactant": "N[C@@H](F)[C@H]1N[C@@]1(P)Cl", "reactions_kcal_mol": [{"product": "Cl.N[C@@H](F)[C@H]1N=C1P", "reaction_energy": 16.5, "barrier": 39.5, "error": 0.6, "type": "loss of hydrogen chloride"}, {"product": "F.N=C[C@H]1N[C@@]1(P)Cl", "reaction_energy": 13.6, "barrier": 45.4, "error": 0.6, "type": "loss of hydrogen fluoride"}, {"product": "F.N/C=C1\\NC1(P)Cl", "reaction_energy": 25.7, "barrier": 46.4, "error": 0.6, "type": "loss of hydrogen fluoride"}, {"product": "N[C@@H](F)[C@@H](N)C(=P)Cl", "reaction_energy": -15.5, "barrier": 46.9, "error": 0.6}, {"product": "N=C([C@@H](N)F)[C@@H](P)Cl", "reaction_energy": -17.7, "barrier": 64.3, "error": 2.1}, {"product": "[NH3+][C@@H](F)[C-]1N[C@@]1(P)Cl", "reaction_energy": 56.7, "barrier": 70.8, "error": 0.6, "type": "[1,3] hydrogen shift"}]}

* * *

{"reactant": "C=C1ON(O)C1=C.O=C(F)N1ON1Cl", "reactions_kcal_mol": [{"product": "ON1OC2=C1COC(F)(N1ON1Cl)C2", "reaction_energy": -9.1, "barrier": 24.0, "error": 1.0, "type": "[4+2] cycloaddition"}]}

* * *

{"reactant": "CN[C@@H](F)[C@@](C)(F)SC", "reactions_kcal_mol": [{"product": "C/N=C/C(C)(F)SC.F", "reaction_energy": 14.2, "barrier": 42.2, "error": 0.6, "type": "loss of hydrogen fluoride"}, {"product": "CN/C(F)=C(\\C)SC.F", "reaction_energy": 18.1, "barrier": 59.1, "error": 0.6, "type": "loss of hydrogen fluoride"}, {"product": "CNC(F)(F)C(C)SC", "reaction_energy": -7.0, "barrier": 79.1, "error": 0.6}, {"product": "C=C(F)C(F)NC.CS", "reaction_energy": 27.9, "barrier": 80.0, "error": 0.7, "type": "loss of methanethiol"}, {"product": "C/N=C\\F.C[SH+][C-](C)F", "reaction_energy": 88.1, "barrier": 92.0, "error": 0.6}, {"product": "C/N=C\\F.CSC(C)F", "reaction_energy": 20.2, "barrier": 111.0, "error": 0.6}]}